Isomers by computed energy, eV (gas phase, no zero-point energy; best shapes found; machine-learned potential, ±0.02 eV)

C/N=C/C(C)SC  0.00
CN/C(C)=C\SC  0.04
CN[C@@H]1C[C@@H]1SC  0.71